Computed reactant, transition state and product (electronic energies, gas phase; from a machine-learned potential, ±3 kJ/mol)

C/C(N)=C(\C)N(C)CCO → C/N=C(\C)C(C)N.C=CO

Start (Å)
C -0.3 2.3 1.8
C -0.5 1.3 0.7
N -1.2 1.9 -0.4
C -0.2 0.0 0.7
C 0.5 -0.7 1.8
N -0.5 -0.7 -0.5
C -1.6 -1.7 -0.3
C 0.7 -1.4 -1.1
C 1.7 -0.4 -1.6
O 1.2 0.5 -2.6
H 0.2 1.9 2.6
H 0.3 3.2 1.4
H -1.3 2.7 2.1
H -0.9 2.8 -0.6
H -1.0 1.3 -1.3
H 0.5 -0.1 2.7
H -0.1 -1.6 2.1
H 1.5 -1.1 1.6
H -1.3 -2.5 0.4
H -2.4 -1.2 0.2
H -1.9 -2.1 -1.2
H 1.2 -2.1 -0.4
H 0.3 -2.0 -2.0
H 2.6 -0.9 -2.0
H 2.0 0.3 -0.8
H 0.8 -0.0 -3.3

Saddle point (Å), 231 kJ/mol above the start
C 0.2 2.2 1.3
C -0.4 1.2 0.4
N -1.2 1.6 -0.7
C -0.6 -0.2 0.8
C 0.0 -0.7 2.0
N -1.2 -0.9 -0.1
C -1.3 -2.4 0.2
C 0.6 -1.0 -1.8
C 1.4 0.1 -1.4
O 1.5 1.3 -2.1
H 1.0 1.9 1.9
H 0.6 3.0 0.6
H -0.5 2.7 1.9
H -0.7 2.3 -1.3
H -1.5 0.9 -1.2
H 0.3 0.1 2.8
H -0.6 -1.4 2.5
H 1.0 -1.2 1.8
H -0.4 -2.8 0.6
H -2.1 -2.5 0.9
H -1.6 -2.9 -0.7
H 0.8 -2.0 -1.5
H -0.1 -0.8 -2.6
H 2.4 -0.2 -0.9
H 0.8 0.6 -0.3
H 1.7 1.0 -3.0

Product (Å), +15 kJ/mol from the start
C -0.9 2.6 1.4
C 0.2 1.8 0.8
N 0.3 2.2 -0.6
C -0.1 0.3 1.0
C 0.0 -0.1 2.5
N -0.4 -0.5 0.1
C -0.8 -1.9 0.4
C 0.7 -2.5 -2.9
C 1.1 -1.3 -3.1
O 0.7 -0.1 -2.5
H -1.0 2.4 2.5
H -0.6 3.7 1.4
H -1.8 2.5 0.9
H 1.0 1.6 -1.1
H -0.5 2.0 -1.1
H 0.5 0.7 3.1
H -1.0 -0.4 2.9
H 0.6 -1.0 2.6
H 0.1 -2.5 0.5
H -1.3 -2.0 1.4
H -1.4 -2.3 -0.4
H 1.2 -3.3 -3.4
H -0.0 -2.7 -2.1
H 1.9 -1.0 -3.9
H 1.2 2.0 1.3
H 0.2 -0.3 -1.7

Bond lengths, start to saddle to product (Å; atoms in order): N6–C8 1.45, 2.47, 3.76; C9–H25 1.09, 1.26, 5.43; C2–H25 3.08, 1.53, 1.09